Calculated relative energies of isomers, kJ/mol (gas phase, electronic energies; best shapes found; ±2 kJ/mol)

isomer,energy
C=C(S)C(=C)/N=C/C,0
C/C=N/C1=C(S)CC1,11
CC/N=C1/CCC1=S,19
C=C/N=C1/CCC1S,31
CC/N=C1/CC=C1S,37

isomer,energy
CN(C)C(=O)CC(=O)[O-],0
CN(C)C(=O)/C=C(/[O-])O,9
CN(C)C(=O)/C=C(\[O-])O,53
CN1CC([O-])(O)CC1=O,76
C/N=C(\[O-])CC(=O)OC,89
C=C([O-])OC(=O)N(C)C,112
CN(C)/C(O)=C\C(=O)[O-],124
CN(C)C1(O)C=C([O-])O1,206

isomer,energy
CC(=O)CC(O)CO,0
O=CCCC(O)CO,38
OC/C=C/C(O)CO,93
OC/C=C\C(O)CO,102
OC[C@@H]1C[C@]1(O)CO,106
OC[C@@H](O)C[C@H]1CO1,125

isomer,energy
CC(=O)CC(=O)CC(=O)[O-],0
C/C([O-])=C\C(=O)CC(=O)O,2
CC(=O)CC(=O)/C=C(\[O-])O,10
C=C([O-])CC(=O)OC(C)=O,98